Lowest calculated barriers found (gas phase, no zero-point energy; relative to separate molecules; products apart, ions in contact; closed-shell steps only)

reaction, barrier, reaction energy (kcal/mol)
C=C/C(C=S)=N\CC >> C/C=N\C(C=S)=C/C  33.6 ± 0.6  -5.5 ± 0.6
C=C/C(C=S)=N\CC >> C=CC1=CSN1CC  35.6 ± 2.1  11.7 ± 0.6
C=C/C(C=S)=N\CC >> C=CC(=C=S)NCC  58.0 ± 2.1  6.1 ± 0.6
C=C=NC(C)=N.CN1NC=C1P >> C=C[N-]C(C)=N.CN1[NH+]=CC1=P  31.8 ± 2.2  17.8 ± 2.2
O=C(F)CS.O=C=C1C=NC1 >> O=C=C1CNC1SCC(=O)F  21.8 ± 0.8  -19.0 ± 0.8
O=C(F)CS.O=C=C1C=NC1 >> O=C=C1CNC1O/C(F)=C\S  23.3 ± 0.8  9.6 ± 0.8
O=C(F)CS.O=C=C1C=NC1 >> O=C(F)CSC(=O)C1C=NC1  26.9 ± 0.8  -36.0 ± 0.8
O=C(F)CS.O=C=C1C=NC1 >> O=C(F)CSC1C=NC1.[C-]#[O+]  41.9 ± 0.8  -23.8 ± 0.8
O=C(F)CS.O=C=C1C=NC1 >> C=C(C#N)C(=O)OC(F)CS  65.2 ± 0.8  -48.8 ± 0.8
COCC(=S)Cl.FC1CC=N1 >> COC[C@H](Cl)S[C@@H]1CC(F)=N1  27.8 ± 0.8  -26.6 ± 0.8
COCC(=S)Cl.FC1CC=N1 >> CO/C=C(/Cl)SN1CCC1F  31.1 ± 0.8  -13.0 ± 0.8
COCC(=S)Cl.FC1CC=N1 >> COC[C@H](Cl)SN1C=C[C@H]1F  36.4 ± 0.8  -3.1 ± 0.8
CC[C@]1(C)OCC=C[C@H]1C >> C/C=C(\C)C(C)/C=C\CO  71.7 ± 0.4  16.6 ± 0.5
CC[C@]1(C)OCC=C[C@H]1C >> C.CCC1(C)C=CC=CO1  82.2 ± 0.4  13.1 ± 0.4
CC[C@]1(C)OCC=C[C@H]1C >> C=C[C@H](CC)[C@@H](C)C(C)=O  91.1 ± 0.4  -0.1 ± 0.4
CC/C(F)=C1/NC(=S)C1=O >> CC/C(F)=C1/N=C(S)C1=O  49.5 ± 0.7  10.4 ± 0.7
CC/C(F)=C1/NC(=S)C1=O >> CCC#C/N=C1/SC1=O.F  66.9 ± 0.7  44.6 ± 0.7
CC/C(F)=C1/NC(=S)C1=O >> CC=C=C1NC(=S)C1=O.F  73.6 ± 0.7  25.8 ± 0.7
CCC1C/C(=N\O)CC1=S >> CCC1C/C(=[NH+]\[O-])CC1=S  56.7 ± 0.7  12.4 ± 0.7
CCC1C/C(=N\O)CC1=S >> CC[C@H]1C[C@@]2(N=O)C[C@@]12S  66.5 ± 0.8  44.2 ± 0.7
CCC1C/C(=N\O)CC1=S >> CCC1CC(NO)=CC1=S  66.7 ± 0.7  1.0 ± 0.7
CCC1C/C(=N\O)CC1=S >> CCC(C)C(=S)CC#[N+][O-]  76.7 ± 0.7  27.4 ± 0.7
CCC1C/C(=N\O)CC1=S >> CC[C@H]1C[C@H](N=O)CC1=S  80.9 ± 0.7  16.5 ± 0.7
CS(=O)(=O)C/C=C(\[O-])O >> C=CC(=O)O.CS(=O)[O-]  17.0 ± 0.7  6.8 ± 0.6
CN/C(C)=C/OC(C)(C)O >> CC(C)=O.CNC(C)C=O  37.2 ± 0.7  5.0 ± 0.7
CN/C(C)=C/OC(C)(C)O >> C=C(C)O.CNC(C)C=O  49.0 ± 0.7  16.1 ± 0.7
CN/C(C)=C/OC(C)(C)O >> C/N=C(\C)COC(C)(C)O  60.8 ± 0.7  -1.8 ± 0.7
C#C[C@](P)(SC)[C@H](C)N=C >> C/C=N/CC=C=C(P)SC  29.0 ± 0.7  -11.3 ± 0.7
C#C[C@](P)(SC)[C@H](C)N=C >> C=C=C(P)C(C)N=C.C=S  41.2 ± 0.7  22.1 ± 0.7
C#C[C@](P)(SC)[C@H](C)N=C >> CSC1=C(P)CC=NC1C  65.9 ± 0.7  -42.5 ± 0.7
C=NC1=C[C@](N)(Cl)[C@H](C)O1 >> C=NC1=CC(=N)C(C)O1.Cl  14.1 ± 0.7  8.7 ± 0.7
C=NC1=C[C@](N)(Cl)[C@H](C)O1 >> C=CC(N)(Cl)/C=C(\O)N=C  67.2 ± 0.7  11.6 ± 0.7
C=NC1=C[C@](N)(Cl)[C@H](C)O1 >> C=CC(N)(Cl)CC(=O)N=C  73.1 ± 0.7  -0.4 ± 0.7
C=NC1=C[C@](N)(Cl)[C@H](C)O1 >> C/N=C1/C=C(N)C(C)(Cl)O1  95.6 ± 0.7  -16.6 ± 0.7
N#CCC1CN1N >> N#CCC1[CH-]N1[NH3+]  65.0 ± 0.5  63.6 ± 0.5